Computed barriers and reaction energies (electronic energies, gas phase; relative to separate molecules; ±3 kJ/mol)

FS[C:3]1=[CH:4]C1Br.N/C(S)=[N:1]\[OH:2]>>[NH2+]=C(S)[N:1]([O-:2])[C@:3]1(SF)[C@H](Br)[CH2:4]1
broken O2-H5; formed N1-C3, H5-C4
activation energy 60 kJ/mol, ΔE -117 kJ/mol